Computed reactions and their energies (gas phase, electronic energies; products apart; closed-shell steps only; ±0.6 kcal/mol)

reaction, reaction energy (kcal/mol)
CC1(C#N)CC1>>C=C(C#N)CC,-6.0
CC1(C#N)CC1>>C[C@@]12C[C@H]1C2=N,39.9
CC1(C#N)CC1>>N=C1CC12CC2,46.7
N[C@@]1(F)P/C(=N/O)[C@]1(O)CF>>[NH3+][C@@]1(F)P=C([N-]O)[C@]1(O)CF,22.7
N[C@@]1(F)P/C(=N/O)[C@]1(O)CF>>NC1=[PH](F)/C(=N/O)C1(O)CF,10.0
N[C@@]1(F)P/C(=N/O)[C@]1(O)CF>>N=C(F)P/C(NO)=C(/O)CF,7.8
N[C@@]1(F)P/C(=N/O)[C@]1(O)CF>>NC1(F)PC(N=O)=C1CF.O,31.0
N[C@@]1(F)P/C(=N/O)[C@]1(O)CF>>NC(F)(P/C=N/O)C(=O)CF,0.7
CCC(=O)C(C)N>>CC[C@@]1(O)N[C@H]1C,21.1
CCC(=O)C(C)N>>C/C=C(/O)C(C)N,9.6
CCC(=O)C(C)N>>CC/C(O)=C(/C)N,11.0
CCC(=O)C(C)N>>CC[C@@]1(O)C[C@@H]1N,20.4
CS[C@@]12C=NC[C@@H]1N2C>>C=NC1CNC=C1SC,-11.1
CS[C@@]12C=NC[C@@H]1N2C>>CSC1=CN=CCN1C,-13.9
CS[C@@]12C=NC[C@@H]1N2C>>CSC1=CNC=CN1C,-8.8
CS[C@@]12C=NC[C@@H]1N2C>>CNC1C=NC=C1SC,-11.7
CS[C@@]12C=NC[C@@H]1N2C>>CS[C@@]12[C]NC[C@@H]1N2C,30.8
CS[C@@]12C=NC[C@@H]1N2C>>[C-]#[N+]C[C@H]1[C@H](SC)N1C,16.9